Calculated reactions and barriers (electronic energies, gas phase; products apart; closed-shell steps only)

N#C[C@H]1CC[C@@H:1]([CH2:2][F:3])C1 → N#CC1CC[C:1](=[CH2:2])C1.[FH:3] (loss of hydrogen fluoride): broken C1–H4, C2–F3; formed F3–H4; Ea = 63.3 ± 0.6 kcal/mol   reaction energy 10.9 ± 0.6 kcal/mol

N#C[C@H]1CC[C@@H:1]([CH2:2]F)[CH2:3]1 → F[CH3:2].N#CC1CC[CH:1]=[CH:3]1 (loss of fluoromethane): broken C1–C2, C3–H4; formed C2–H4; Ea = 94.2 ± 2.1 kcal/mol   reaction energy 25.3 ± 0.6 kcal/mol

FC[C@H]1C[C@@H](C#[N:1])C[CH2:2]1 → FC[C@H]1C[C@H]2[C][NH:1][C@@H:2]1C2 (rearrangement): broken C2–H3; formed N1–C2, N1–H3; Ea = 95.8 ± 0.6 kcal/mol   reaction energy 45.4 ± 0.6 kcal/mol

F[CH2:3][C@@H]1CC[C@H]([C:2]#[N:1])C1 → F[C@H:3]1[C@@H]2CC[C@@H](C2)[C:2]1=[NH:1] (rearrangement): broken C3–H4; formed N1–H4, C2–C3; Ea = 97.2 ± 0.7 kcal/mol   reaction energy 4.8 ± 0.6 kcal/mol

FC[C@@H]1CC[C@H]([C:2]#[N:1])[CH2:3]1 → FC[C@@H]1CC[C@@H]2[C:2](=[NH:1])[C@H:3]12 (rearrangement): broken C3–H4; formed N1–H4, C2–C3; Ea = 110.9 ± 0.6 kcal/mol   reaction energy 35.4 ± 0.6 kcal/mol

CC(=[CH2:1])[CH:2](OBr)[O:3]C#[C:4]C#N → C/C([CH2:1][C:4](=C=[O:3])C#N)=[CH:2]\OBr ([3,3] sigmatropic shift): broken C2–O3; formed C1–C4; Ea = 13.2 ± 0.8 kcal/mol   reaction energy -33.3 ± 0.8 kcal/mol

CC(=[CH2:1])[CH:2](OBr)[O:3]C#[C:4]C#N → C/C([CH2:1][C:4](=C=[O:3])C#N)=[CH:2]/OBr ([3,3] sigmatropic shift): broken C2–O3; formed C1–C4; Ea = 15.4 ± 0.8 kcal/mol   reaction energy -33.6 ± 0.8 kcal/mol

C[C:2](=[CH2:1])[CH:3](OBr)[O:4]C#[C:5]C#N → C[C@:2]1([C:5](=C=[O:4])C#N)[CH2:1][C@@H:3]1OBr (rearrangement): broken C3–O4; formed C1–C3, C2–C5; Ea = 40.2 ± 0.8 kcal/mol   reaction energy -27.3 ± 0.8 kcal/mol

C=C(N)C(C)([NH2:1])[PH:2]N → C=C(N)C(C)([NH3+:1])[P-:2]N ([1,3] hydrogen shift): broken P2–H3; formed N1–H3; Ea = 47.7 ± 0.6 kcal/mol   reaction energy 33.8 ± 0.6 kcal/mol

C=[C:1]([NH2:2])[C:3](C)(N)PN → C=[C:1]=[NH:2].C[CH:3](N)PN (fragmentation): broken C1–C3, N2–H4; formed C3–H4; Ea = 109.7 ± 0.6 kcal/mol   reaction energy 32.6 ± 0.6 kcal/mol

C1CC([CH2:3][CH2:2][NH2:1])=[CH:4]C1 → C1CC(=[CH2:3])[CH2:4]C1.[NH:1]=[CH2:2] (fragmentation): broken N1–H5, C2–C3; formed C4–H5; Ea = 50.7 ± 0.6 kcal/mol   reaction energy 25.0 ± 0.6 kcal/mol

C1=C([CH2:3][CH2:2][NH2:1])CCC1 → C1=C([CH:3]=[CH2:2])CCC1.[NH3:1] (loss of ammonia): broken N1–C2, C3–H4; formed N1–H4; Ea = 64.6 ± 0.6 kcal/mol   reaction energy 10.8 ± 0.6 kcal/mol

C1=C([CH2:3][CH2:2][NH2:1])CCC1 → C1=C([CH3:3])CCC1.[NH:1]=[CH2:2] (fragmentation): broken N1–H4, C2–C3; formed C3–H4; Ea = 106.3 ± 0.6 kcal/mol   reaction energy 21.5 ± 0.6 kcal/mol

CN1C=C[CH:1]([NH2:2])[C:3]1=C=[O:4] → CN(/C=C\[CH:1]=[NH:2])[C:3]#C[OH:4] (rearrangement): broken C1–C3, N2–H5; formed O4–H5; Ea = 55.1 ± 0.6 kcal/mol   reaction energy 38.8 ± 0.6 kcal/mol

CN1C=CC([NH2:1])[C:2]1=[C:3]=O → CN1C=C[C@H]2[NH:1][C@:2]21[CH:3]=O (rearrangement): broken N1–H4; formed N1–C2, C3–H4; Ea = 55.8 ± 0.7 kcal/mol   reaction energy -0.4 ± 0.6 kcal/mol

CN1C=C[CH:1](N)C1=[C:2]=O → Cn1cc[c:1](N)c1[CH:2]=O ([1,3] hydrogen shift): broken C1–H3; formed C2–H3; Ea = 59.9 ± 0.6 kcal/mol   reaction energy -42.1 ± 0.6 kcal/mol

CN1C=CC([NH2:1])C1=[C:2]=[O:3] → CN1C=CC2C1=[C:2]([OH:3])[NH:1]2 (rearrangement): broken N1–H4; formed N1–C2, O3–H4; Ea = 77.0 ± 0.7 kcal/mol   reaction energy 23.6 ± 0.6 kcal/mol

C[CH2:1]C1=[N:2]CNB1 → C/[CH:1]=C1\BNC[NH:2]1 ([1,3] hydrogen shift): broken C1–H3; formed N2–H3; Ea = 73.7 ± 0.5 kcal/mol   reaction energy 8.3 ± 0.5 kcal/mol

CC[C:1]1=NC[NH:2][BH:3]1 → CC/[CH:1]=N/C[N:2]=[BH:3] (rearrangement): broken C1–B3, N2–H4; formed C1–H4; Ea = 78.8 ± 0.5 kcal/mol   reaction energy 30.0 ± 0.5 kcal/mol

C[CH2:1][C:2]1=N[CH2:3][NH:4][BH:5]1 → C/[CH:1]=[CH:2]\N=[CH2:3].[NH:4]=[BH:5] (fragmentation): broken C1–H6, C2–B5, C3–N4; formed C2–H6; Ea = 101.1 ± 0.5 kcal/mol   reaction energy 50.4 ± 0.5 kcal/mol

CCC1=N[CH2:1][NH:2][BH:3]1 → CC/C(N=[CH2:1])=[B:3]\[NH2:2] (rearrangement): broken C1–N2, B3–H4; formed N2–H4; Ea = 104.8 ± 0.5 kcal/mol   reaction energy 43.1 ± 0.5 kcal/mol